Calculated reactions and barriers (electronic energies, gas phase; products apart; ±0.8 kcal/mol)

FC(F)(F)OC[N:1](C=[O:2])[CH2:3][NH2:4]>>FC(F)(F)OC/[N:1]=C/[OH:2].[CH2:3]=[NH:4]
broken N1–C3, N4–H5; formed O2–H5
activation energy 40.0 kcal/mol; ΔE +33.0 kcal/mol

N[CH2:3][N:1](C=[O:2])COC(F)(F)F>>N[CH2:3][O:2]/C=[N:1]/COC(F)(F)F
broken N1–C3; formed O2–C3
activation energy 49.2 kcal/mol; ΔE +14.5 kcal/mol

O=[CH:3][N:2](C[NH2:5])[CH2:1][O:4]C(F)(F)F>>FC(F)(F)[OH:4].O=[CH:3][NH:5]C[N:2]=[CH2:1]
broken C1–O4, N2–C3, N5–H6; formed C3–N5, O4–H6
activation energy 58.6 kcal/mol; ΔE +15.3 kcal/mol

O=C[N:1](COC(F)(F)F)[CH2:2][NH2:3]>>O=C[NH:1]COC(F)(F)F.[CH2:2]=[NH:3]
broken N1–C2, N3–H4; formed N1–H4
activation energy 64.3 kcal/mol; ΔE +25.5 kcal/mol

FC(F)(F)OCN(C[NH2:3])[CH:1]=[O:2]>>FC(F)(F)OCN1C[NH:3][CH:1]1[OH:2]
broken N3–H4; formed C1–N3, O2–H4
activation energy 73.1 kcal/mol; ΔE +29.3 kcal/mol

N[CH2:3][N:1](COC(F)(F)F)[CH:2]=O>>N/[CH:3]=[N:1]\COC(F)(F)F.O=[CH2:2]
broken N1–C2, C3–H4; formed C2–H4
activation energy 81.2 kcal/mol; ΔE +31.5 kcal/mol

Cc1ccc(C[N:2](C=[O:3])[CH2:1][SH:4])cc1>>Cc1ccc(C/[N:2]=C/[OH:3])cc1.[CH2:1]=[S:4]
broken C1–N2, S4–H5; formed O3–H5
activation energy 38.4 kcal/mol; ΔE +37.0 kcal/mol

Cc1ccc([CH2:3][N:1](CS)[CH:2]=O)cc1>>Cc1ccc([CH3:3])cc1.O=[C:2]=[N:1]CS
broken N1–C3, C2–H4; formed C3–H4
activation energy 80.7 kcal/mol; ΔE +12.2 kcal/mol

Cc1ccc(C[N:2](C=O)[CH2:1][SH:3])cc1>>Cc1ccc(C[N:2](C=O)[SH+:3][CH2-:1])cc1
broken C1–N2; formed N2–S3
activation energy 85.2 kcal/mol; ΔE +55.5 kcal/mol